Easiest reactions found, calculated (electronic energies, gas phase; reactants and products apart; closed-shell steps only; from a machine-learned potential)

Reactions of C=C(CC(N)O)N(C)C

| product | barrier (kcal/mol) | reaction energy (kcal/mol) | kind |
|---|---|---|---|
| C=C(C)N(C)C.NC=O | 31.9 ± 0.6 | 1.9 ± 0.6 |  |
| C=C(CC=N)N(C)C.O | 58.6 ± 0.6 | 15.6 ± 0.6 | loss of water |
| C=C(/C=C/N)N(C)C.O | 62.5 ± 0.6 | 14.8 ± 0.6 | loss of water |
| C=C(/C=C/O)N(C)C.N | 76.0 ± 0.6 | 19.4 ± 0.6 | loss of ammonia |

Reactions of C#CC(=S)N=C.CC1(NN)C=N1

| product | barrier (kcal/mol) | reaction energy (kcal/mol) | kind |
|---|---|---|---|
| C=NC([S-])=C=C[NH2+]NC1(C)C=N1 | 15.0 ± 0.8 | 3.9 ± 0.8 | addition |

Reactions of C=CCC(C)(N)BN

| product | barrier (kcal/mol) | reaction energy (kcal/mol) | kind |
|---|---|---|---|
| C=CC.CC(=N)BN | 44.8 ± 0.6 | 16.5 ± 0.6 | loss of propene |
| C=C(N)BN.C=CC | 51.4 ± 0.6 | 17.1 ± 0.6 | loss of propene |
| CC1(N)BNCCC1 | 87.8 ± 0.6 | -11.3 ± 0.6 |  |
| C[C@H]1C[C@](C)(BN)N1 | 96.0 ± 0.6 | 6.8 ± 0.6 |  |
| CC1(BN)CCCN1 | 96.5 ± 0.6 | -9.9 ± 0.6 |  |

Reactions of C/C=C/CC#N.O=C1OC=C2CN12

| product | barrier (kcal/mol) | reaction energy (kcal/mol) | kind |
|---|---|---|---|
| C[C@H](/C=C\C#N)[C@]1(O)OC=C2CN21 | 40.3 ± 1.0 | -7.3 ± 0.9 | addition |

Reactions of C=CC(BN)COC

| product | barrier (kcal/mol) | reaction energy (kcal/mol) | kind |
|---|---|---|---|
| COC/C=C/CBN | 28.8 ± 0.6 | -2.5 ± 0.6 | [1,3] shift of a group |
| B=N.C/C=C/COC | 50.7 ± 0.6 | 31.6 ± 0.6 |  |
| B=N.C=CCCOC | 90.4 ± 0.6 | 33.0 ± 0.6 |  |
| C[C@H]1COC[C@@H]1BN | 92.2 ± 0.6 | -20.2 ± 0.6 |  |

Reactions of COC1=C(C)CCCO1

| product | barrier (kcal/mol) | reaction energy (kcal/mol) | kind |
|---|---|---|---|
| C=C.C=C(C)C(=O)OC | 43.1 ± 0.4 | 9.8 ± 0.4 | retro-[4+2] cycloaddition |
| CC1(C)CCCOC1=O | 54.6 ± 2.0 | -30.2 ± 0.4 | [1,3] shift of a group |

Reactions of C#CPC.COC(C)N=S

| product | barrier (kcal/mol) | reaction energy (kcal/mol) | kind |
|---|---|---|---|
| COC(C)NSC=C=PC | 5.0 ± 2.1 | -41.2 ± 2.1 | addition |
| C/C=N\S/C(=C\OC)PC | 26.4 ± 2.1 | -54.8 ± 2.1 |  |

Reactions of C=C1CC(C)(C)SC1=C

| product | barrier (kcal/mol) | reaction energy (kcal/mol) | kind |
|---|---|---|---|
| C=C(C)CC(=C)C(C)=S | 61.7 ± 0.6 | 16.4 ± 0.6 |  |
| C=C(C)CC(=C)C(=C)S | 65.4 ± 0.7 | 21.5 ± 0.6 |  |
| C=C1SC(C)(C)[C@H]2C[C@@H]12 | 78.5 ± 2.1 | 6.0 ± 0.6 |  |
| C=C(C)C.C=C1CC1=S | 98.2 ± 2.1 | 69.6 ± 0.6 |  |